Addition, calculated (gas phase, electronic energies; relative to separate molecules; closed-shell steps only)

(barrier, reaction energy; kcal/mol)
CC1=C(Cl)ON1.O=CCC1CC1 | C=C1NO[C@@]1(Cl)[C@H](O)CC1CC1 | 28 ± 1 | -21 ± 1
C=C1C(Cl)N1C.CSCC(=O)S | CSCC(=S)O[C@@]1(C)[C@@H](Cl)N1C | 20 ± 1 | -23 ± 1
CCSCCO.OC1=CSBO1 | CCSCCOC1(O)CSBO1 | 38 ± 1 | -16 ± 1
CN(C)[SiH2]Cl.CN1CC1=C=S | CN1C/C1=C\S[SiH](Cl)N(C)C | 17 ± 1 | -51 ± 1
C#CCB(C)O.N#CCCCl | C=C(CB(C)O)C(C#N)CCl | 81 ± 2 | -33 ± 1
CC1NN=C1P.O=C=NC(F)Br | C[C@@H]1NN[C@@]1(P)C(=O)/N=C(/F)Br | 36 ± 1 | -6 ± 1
C=C(Cl)C(=S)S.OC1=CCOP1 | C[C@@](Cl)(C(=S)S)[C@H]1COP=C1O | 14 ± 1 | -28 ± 1
C=C(Cl)C(=S)S.OC1=CCOP1 | C/C(Cl)=C(\S)SC1COPC1=O | 44 ± 1 | -26 ± 1
C=C(Br)N(C)C.C[C@@H](N)[C@@H](C)O | C[C@@H](N)[C@@H](C)O[C@](C)(Br)N(C)C | 40 ± 1 | -22 ± 1
C=C(S)CCC.C=C1C=CC1=O | C=C(S)CCCCC1=CC=C1O | 84 ± 1 | 24 ± 1
CC1=C(C)ON1.N=C[C@@H]1C[C@@H]1N | CC1=NO[C@@]1(C)NC[C@@H]1C[C@@H]1N | 35 ± 1 | -32 ± 1
CCSC#CO.CPOC(=O)Cl | CCSC#COC(O)(Cl)OPC | 31 ± 1 | 2 ± 1
CCC(F)=C=N.PC1C=CN1 | CC[C@@](F)(C#N)[C@H]1CN[C@H]1P | 23 ± 1 | -58 ± 1
C/C(=C\S)CN.C=C=C(N)OC | CO/C(N)=C(/C)S/C=C(\C)CN | 47 ± 1 | -39 ± 1
CC(C)C(=N)Cl.O=C1[BH2-][S+]=NC1 | CC(C)=C(Cl)N[S+]1[BH2-]C(=O)CN1 | 21 ± 1 | -21 ± 1
CC#CC(=N)Cl.F[C@@H]1C[C@]12NO2 | CC(=C=C(N)Cl)[C@@H]1[C@@H](F)[C@@]12NO2 | 53 ± 1 | -18 ± 1
CB/N=C(/F)Cl.CCN(C)SC | CBNC(F)(Cl)CCN(C)SC | 84 ± 1 | -30 ± 1
C1[SiH2][C@@H]2C[C@H]12.C=C1CCPO1 | C1C[C@@H](C[Si@@H]2C[C@H]3C[C@H]32)OP1 | 44 ± 1 | -30 ± 1
C=C(S)NCC.O/N=C1/CCO1 | CCN[C@@](C)(S)[C@@]1(N=O)CCO1 | 31 ± 1 | -2 ± 1
N=C1[C@H]2N[C@@H]12.NC1=C=CC=N1 | Nc1ncc[c-]1/[NH+]=C1/[C@H]2N[C@@H]12 | 2 ± 2 | -58 ± 1
CSN(C)N.S=C=C1OCO1 | CSN(N)CC1(C=S)OCO1 | 24 ± 2 | -40 ± 2